Isomers, calculated energies in kJ/mol (gas phase, electronic energies; best shapes found)

isomer,energy
CCNCNC(=O)Cl,0
OC1(Cl)CCNCN1,31 ± 2
NCNCCC(=O)Cl,52 ± 2
OC1(CCl)CNCN1,61 ± 2
C=NCCC(N)(O)Cl,72 ± 2

isomer,energy
CSc1csc(=O)[nH]1,0
CSc1csc(O)n1,33 ± 2
C[C@@]12N=C(O)S[C@@H]1S2,55 ± 2
CS/C(=C/S)N=C=O,80 ± 2
C=[S+]C1=CSC(O)[N-]1,276 ± 9

isomer,energy
C/N=C(CC=N)\N=C\C(C)=O,0
C=NC(C)(C=N)/N=C/C(C)=O,18 ± 3
CC(=O)/C=N/[C@]12C[C@H]1NCN2,26 ± 3
C=N[C@@]1(/N=C/C(C)=O)C[C@H]1N,62 ± 3

isomer,energy
C[C@@H]1C[C@](C)(F)O[C@]1(C)O,0
C[C@@H]1C[C@@](C)(F)O[C@@]1(C)O,0
C[C@@H]1C[C@@H](F)CO[C@]1(C)O,44 ± 3
C=C(F)CC(C)C(C)(O)O,90 ± 3

isomer,energy
CC/C(C=O)=C(/C)N,0
CC/C=C(/[O-])C(C)=[NH2+],119 ± 2
CC[C@@H]1C(=O)[C@]1(C)N,134 ± 2

isomer,energy
CCc1ccoc1Br,0
CCC=C=CC(=O)Br,66 ± 2
C#CC(CC)C(=O)Br,89 ± 2
C#C/C(CC)=C(/O)Br,145 ± 2
CCC1=C=COC1Br,279 ± 2

isomer,energy
CC(C)N1BCC1,0
BC/C(C)=N\CC,131 ± 2
BCCN=C(C)C,138 ± 2
BCCNC(=C)C,150 ± 2

isomer,energy
NC1CCCC1=C=S,0
S=C[C@@]12CCC[C@@H]1N2,14 ± 2
CCCC(=C=S)C=N,31 ± 2
N=CCCCC=C=S,54 ± 2
S=C1N[C@@H]2CCC[C@@H]12,76 ± 2

isomer,energy
C[SiH](C)C(O)C(=O)O,0
C[SiH](C)O/C(O)=C/O,7 ± 2
C[SiH](C)C(O)=C(O)O,97 ± 2
C[SiH](C)C1OC1(O)O,138 ± 2

isomer,energy
CCCC(C)C(=O)NC,0
CN[C@@]1(O)CCC[C@H]1C,59 ± 3
CCCC(C)/C(O)=N\C,59 ± 3